Calculated relative energies of isomers, kJ/mol (electronic energies, gas phase; best shapes found)

isomer,energy
CC([O-])(O)CO,0
CC(O)(O)C[O-],14 ± 1
[CH2-]C(O)(O)CO,149 ± 1
CC(O)(O)[CH-]O,171 ± 1

isomer,energy
CC/C(=N\SC(C)=S)NC=O,0
CC/C(=N\C=O)NSC(C)=S,24 ± 3
CCC(/N=C/O)=N\SC(C)=S,43 ± 3